Calculated reactions, lowest barriers found (gas phase, electronic energies; relative to separate molecules; products apart, ions in contact)

# CO[C@@H]1[C@H](O)S[C@H](F)[C@H]2CN21
  CO.O=C[C@@H]1S[C@H](F)[C@H]2CN12   ΔE = 5.8 ± 0.8 kcal/mol, barrier 46.2 ± 0.8 kcal/mol  (loss of methanol)
  CO[C@H](C=O)N1C[C@@H]1[C@@H](F)S   ΔE = 8.8 ± 0.8 kcal/mol, barrier 59.1 ± 0.8 kcal/mol
# C=NC1(Cl)CC1.ClCC1=CCO1
  CN(C1(Cl)CC1)C1(CCl)C=CO1   ΔE = -18.7 ± 0.8 kcal/mol, barrier 47.8 ± 0.8 kcal/mol  (addition)
# C/C(O)=[O+]\CO
  C=O.CC(O)=[OH+]   ΔE = -1.6 ± 0.2 kcal/mol, barrier 19.7 ± 0.3 kcal/mol  (loss of formaldehyde)
# C#CC1=CS[C@@H](C)[C@@H]2N=N[C@H]12
  C#CC1=CSC(C)C=C1.N#N   ΔE = -60.4 ± 0.8 kcal/mol, barrier 22.6 ± 2.1 kcal/mol  (retro-[2+2] cycloaddition)
  C#CC1=C\SC(C)\C=N/N=C/1   ΔE = 10.3 ± 0.8 kcal/mol, barrier 40.0 ± 0.8 kcal/mol  (ring opening)
  C#CC1=C/SC(C)/C=N/N=C\1   ΔE = 5.1 ± 0.8 kcal/mol, barrier 40.8 ± 0.8 kcal/mol  (ring opening)